Calculated reactions (gas phase, electronic energies; closed-shell steps only; machine-learned potential)

From PC1COCCO1

| product | barrier (kcal/mol) |
|---|---|
| OCCOCC=P | 51.9 ± 0.5 |
| PCC1OCCO1 | 81.0 ± 0.6 |
| C=C(P)OCCO | 81.7 ± 0.5 |
| OCCO/C=C/P | 82.8 ± 0.5 |
| C=COCC(O)P | 88.3 ± 0.5 |
| C[C@H]1OC[C@H](P)O1 | 94.0 ± 0.5 |
| COCCOC=P | 116.2 ± 0.6 |


From COC(CC(C)=O)OC

| product | barrier (kcal/mol) |
|---|---|
| CO.CO/C=C/C(C)=O | 56.1 ± 0.4 |
| COC(/C=C(/C)O)OC | 69.3 ± 0.4 |
| C=C(O)CC(OC)OC | 69.5 ± 0.4 |
| CO[C@H]1C[C@@](C)(O)CO1 | 81.5 ± 0.4 |
| C=C=O.COC(C)OC | 89.7 ± 0.4 |
| COC(CC1CO1)OC | 90.2 ± 2.0 |
| C.COC(C=C=O)OC | 90.9 ± 0.4 |
| C.COC(=O)CC(C)=O | 96.2 ± 0.4 |


From COC(N)=C=CC=N

| product | barrier (kcal/mol) |
|---|---|
| COC(=N)/C=C/C=N | 50.0 ± 0.6 |
| CO.N=C=C=CC=N | 61.9 ± 0.6 |
| COC(N)=C=C=CN | 68.7 ± 0.7 |
| COC1(N)C=CC=N1 | 106.0 ± 0.6 |
| C#CC(N)(N=C)OC | 106.9 ± 2.1 |


From C/C=C(\C)OCNCC

| product | barrier (kcal/mol) |
|---|---|
| C=NCC.CCC(C)=O | 36.8 ± 0.6 |
| C/C=C(\C)O.C=NCC | 48.8 ± 0.6 |


From COC(CCO)(COC(C)=O)OC

| product | barrier (kcal/mol) |
|---|---|
| C=CC(COC(C)=O)(OC)OC.O | 76.4 ± 0.5 |


From C/C=C1/CC=C/C(=N/C)O1

| product | barrier (kcal/mol) |
|---|---|
| CN=C=C[C@H]1CC(=O)[C@H]1C | 50.4 ± 0.7 |
| C/N=C1/C=CCC(=O)C1C | 57.1 ± 0.7 |
| C=CC=C=NC.CC=C=O | 57.7 ± 0.7 |
| C=C[C@]12C[C@H]1C/C(=N/C)O2 | 70.0 ± 0.7 |
| C=CC(=O)C/C=C\C=N\C | 72.6 ± 0.7 |
| C/C=C(O)/C=C\C=C=NC | 78.9 ± 0.7 |


From CNC(C)(/N=C\C=O)C1CC1

| product | barrier (kcal/mol) |
|---|---|
| C[NH+]1C(O)[C-]=NC1(C)C1CC1 | 58.6 ± 0.8 |
| CNC1(C2CC2)COC=CN1 | 71.5 ± 0.8 |
| CNC(C)([NH+]=C=C[O-])C1CC1 | 76.1 ± 0.8 |


From ON1CC=NC(=S)C1

| product | barrier (kcal/mol) |
|---|---|
| [O-]N1CC=NC(=[SH+])C1 | 29.1 ± 0.6 |
| O.S=C1C=NCC=N1 | 53.3 ± 0.6 |
| C=C(S)/N=C\C=N\O | 53.5 ± 2.1 |
| C=NCC(O)N=C=S | 53.5 ± 2.1 |
| SC12CN(CC=N1)O2 | 56.3 ± 0.6 |
| O.S=C1CN=CC=N1 | 57.2 ± 0.6 |
| C=C/N=C(/[S-])C[NH+]=O | 100.0 ± 2.1 |